Isomers by computed energy, kcal/mol (electronic energies, gas phase; best shapes found; ±0.6 kcal/mol)

C#Cc1[nH]nnc1C < C=C=C1N=NN=C1C < C=C1CC2=C1NN=N2 < C=C=c1[nH]nnc1=C < C=C=c1[n-][nH+]nc1=C
0.0, 18.3, 22.6, 24.4, 32.8

---

CSCC(N)=O < CSCC(=N)O < CS/C=C(\N)O < CSC1(N)CO1
0.0, 11.9, 20.5, 42.3

---

N=C=CC(=O)B(O)O < OB(O)c1ccno1 < OB1OC12CC=NO2 < O=NCC#CB(O)O
0.0, 0.1, 49.2, 56.4

---

NC(=O)Cc1ccco1 < NC(=O)/C=C1/C=CCO1 < N=C(O)Cc1ccco1 < N/C(O)=C\c1ccco1 < O=C1CC2(C=CCO2)N1
0.0, 10.2, 11.5, 17.9, 23.0